CC(Cl)C(F)(F)F with 6 partners: lowest computed barriers found (gas phase, no zero-point energy; reactants and products apart; closed-shell steps only; machine-learned potential, ±0.7 kcal/mol)

N,N-dimethylvinylamine: C[C@H](N(C)C)[C@](C)(Cl)C(F)(F)F, barrier 45 kcal/mol, ΔE -16 kcal/mol
hydrazine: CC(NN)C(F)(F)F.Cl, barrier 53 kcal/mol, ΔE -5 kcal/mol
dimethylborane: CB(C)CC(Cl)C(F)(F)F.[H][H], barrier 29 kcal/mol, ΔE 2 kcal/mol
hydroxyborane: OBCC(Cl)C(F)(F)F.[H][H], barrier 44 kcal/mol, ΔE 3 kcal/mol
cyclopentadiene: C[C@](Cl)([C@H]1C=CCC1)C(F)(F)F, barrier 52 kcal/mol, ΔE -20 kcal/mol
borane: BF.CC(Cl)C(F)F, barrier 49 kcal/mol, ΔE -43 kcal/mol